Computed barriers and reaction energies (gas phase, electronic energies; from a machine-learned potential, ±0.03 eV)

C=C(CC)/C(C#[C:1]Br)=N/[CH3:2]>>C=C(CC)C(=C=[CH:1]Br)N=[CH2:2]
broken C2–H3; formed C1–H3
activation energy 1.68 eV   energy change -0.13 eV